Addition, calculated (gas phase, no zero-point energy; relative to separate molecules; closed-shell steps only; ±4 kJ/mol)

(reaction energy, barrier; kJ/mol)
C/C(O)=C(/P)Br.O[C@]1(Cl)[C@H]2NN21>>C[C@](O)(O[C@]1(Cl)[C@H]2NN21)[C@@H](P)Br  -47  153
C1N[C@H]2SS[C@@H]12.N=C(Cl)C1=CC1>>N=C(Cl)C1(N2C[C@@H]3SS[C@@H]32)CC1  -207  323
C#CN1COC1.Cc1cc(F)n[nH]1>>C=C1NN=C(F)C1/C=C/N1COC1  -71  172
C=C1CC(N)=N1.SC=C=C=CS>>CC1(SC=C=C=CS)CC(N)=N1  -117  60
C=C(CF)CCl.C=C(O)CCC>>C=C(CCl)[C@H](F)C[C@H](O)CCC  -86  373
C=CC(S)CC.C[C@]1(N)P[C@@H]1N>>CC[C@@H](S)CCN[C@@]1(C)P[C@@H]1N  -80  223
CC(C)(Br)CBr.O=CC=C1CC1>>CC(C)(Br)C(Br)C1(/C=C\O)CC1  -104  200
C#CC(=S)CO.N/C=C/[S+]1[BH2-]C1>>C#CC(=S)COC(N)C[S+]1[BH2-]C1  -51  168
CCSN[SiH3].NC(S)=C=C=S>>CCSN[SiH2]SC#CC(N)S  -123  170
F/C(S)=C1\CN1.O=C1C/C1=C/F>>O[C@]1([C@@]2(C(F)=S)CN2)C/C1=C/F  -211  59
C/C=C/SSC.N/C=C(\F)PF>>CSSC[C@H](C)[C@@](F)(C=N)PF  -72  148
C/C=N/C(N)=O.C=NC(F)CC>>CC/C(F)=N/CC(C)NC(N)=O  -132  132
BrC1N=CCO1.C=CC12[CH-][S+]1O2>>C[C@H]([C@H]1COC(Br)=N1)C12[CH-][S+]1O2  -116  159
C/C=C/SSC.N/C=C(\F)PF>>CC[C@H](SSC)[C@@H](N)/C(F)=P/F  -71  142
C=CN(C)CO.COC(=O)CCl>>C=CN(CO)CC(O)(CCl)OC  -1  342
CC(C)/C=C/P.CC1=CC1(O)F>>CC(C)[C@H](C=P)[C@@]1(C)C[C@@]1(O)F  -170  95
C#C/C=C(\C)F.CC1(O)C=C1F>>C/C(F)=C\C=C\OC1(C)C=C1F  -121  228
CC1OC=C1O.F[C@H]1[C@H]2O[C]N12>>C[C@@H]1O[C@H]([C@@H]2O[C@@H]3[C@H](F)N23)C1=O  -344  -9
O=CCC(=O)F.OC(Cl)CBr>>O=CC[C@](O)(F)O[C@@H](Cl)CBr  -28  171
C=NSC=O.CO/C=C(/C)Br>>C=C(Br)C(CNSC=O)OC  -78  121
C=NSC=O.CO/C=C(/C)Br>>C=C(Br)C(OC)N(C)SC=O  -55  149
C=C1OC1(C)C.N/N=C(\N)CCl>>CC1(C)O[C@]1(C)[C@@H](Cl)/C(N)=N/N  -131  319
C=CC(=C)ON.C=NCN(C)C>>C=C(ON)C(C)C/N=C/N(C)C  -155  117
CCSN[SiH3].NC(S)=C=C=S>>CCSN([SiH3])C(N)(S)C=C=S  -55  186
C#CCSC#N.C/N=C/NOC>>C#CCSC(=N)C(N=C)NOC  -31  166